Calculated reactions (electronic energies, gas phase; products apart; closed-shell steps only; ±2 kJ/mol)

C[CH2:2]C(F)=C=C=[CH2:1]>>C/[CH:2]=C(/F)C#C[CH3:1]
broken C2-H3; formed C1-H3
energy change -52 kJ/mol   barrier 250 kJ/mol

CC[C:2](=C=C=[CH2:1])[F:3]>>CC[C:2]#CC#[CH:1].[FH:3]
broken C1-H4, C2-F3; formed F3-H4
energy change +55 kJ/mol   barrier 295 kJ/mol

C=C=C=[C:1]([F:2])[CH2:3]C>>C=C=C=[C:1]=[CH:3]C.[FH:2]
broken C1-F2, C3-H4; formed F2-H4
energy change +81 kJ/mol   barrier 297 kJ/mol

F[C:2](=C=C=[CH2:1])C[CH3:3]>>F[C:2]1(C#C[CH3:1])C[CH2:3]1
broken C3-H4; formed C1-H4, C2-C3
energy change -2 kJ/mol   barrier 317 kJ/mol

C=[C:1]=[C:2]=[C:3](CC)[F:4]>>C=[C:1]1[C:2]([F:4])=[C:3]1CC
broken C3-F4; formed C1-C3, C2-F4
energy change +72 kJ/mol   barrier 339 kJ/mol